Computed activation energies (gas phase, no zero-point energy; relative to separate molecules; closed-shell steps only)

{
 "reactant": "CN1C(O)=CC1N",
 "reactions_kcal_mol": [
  {
   "product": "C/N=C(O)/C=C/N",
   "barrier": 13.7,
   "error": 0.5,
   "type": "ring opening"
  },
  {
   "product": "C[NH+]1C([O-])=CC1N",
   "barrier": 50.2,
   "error": 0.5,
   "type": "[1,3] hydrogen shift"
  },
  {
   "product": "CN1C(=O)CC1N",
   "barrier": 54.4,
   "error": 0.5,
   "type": "[1,3] hydrogen shift"
  }
 ]
}
{
 "reactant": "CP(C=N)/C(N)=N/C=N",
 "reactions_kcal_mol": [
  {
   "product": "CP(C=N)C(=N)/N=C\\N",
   "barrier": 39.9,
   "error": 0.6,
   "type": "[1,5] hydrogen shift"
  },
  {
   "product": "C#N.CP/C(N)=N/C=N",
   "barrier": 65.0,
   "error": 0.6,
   "type": "loss of hydrogen cyanide"
  }
 ]
}
{
 "reactant": "O=C(Cl)C1=CS1.O=C1NCN1",
 "reactions_kcal_mol": [
  {
   "product": "[O-]/C(Cl)=C1/SC1OC1=[NH+]CN1",
   "barrier": 9.8,
   "error": 0.8,
   "type": "addition"
  }
 ]
}
{
 "reactant": "CCC1=CC=COC1(C)Cl",
 "reactions_kcal_mol": [
  {
   "product": "CCC1=C(C)OC(Cl)C=C1",
   "barrier": 18.7,
   "error": 0.7,
   "type": "[1,5] shift of a group"
  },
  {
   "product": "C=C1OC=CC=C1CC.Cl",
   "barrier": 24.0,
   "error": 0.7,
   "type": "loss of hydrogen chloride"
  },
  {
   "product": "CCC(/C=C\\C=O)=C(\\C)Cl",
   "barrier": 35.0,
   "error": 0.7,
   "type": "ring opening"
  },
  {
   "product": "CCC1=C(Cl)OC(C)C=C1",
   "barrier": 72.3,
   "error": 0.8,
   "type": "[1,5] shift of a group"
  },
  {
   "product": "C/C=C1\\C=CCOC1(C)Cl",
   "barrier": 73.2,
   "error": 0.7,
   "type": "[1,5] hydrogen shift"
  }
 ]
}
{
 "reactant": "C=C=C1CCC(=O)C1",
 "reactions_kcal_mol": [
  {
   "product": "C=C=C1C=C(O)CC1",
   "barrier": 71.6,
   "error": 0.3,
   "type": "[1,3] hydrogen shift"
  },
  {
   "product": "C=C1CC(=C)C(=C)O1",
   "barrier": 72.2,
   "error": 2.0,
   "type": "[3,3] sigmatropic shift"
  },
  {
   "product": "C=CC1=CC(=O)CC1",
   "barrier": 72.6,
   "error": 0.3,
   "type": "[1,3] hydrogen shift"
  },
  {
   "product": "C=C=C1CC=C(O)C1",
   "barrier": 75.2,
   "error": 0.4,
   "type": "[1,3] hydrogen shift"
  },
  {
   "product": "C=C[C@]12CC(=O)[C@H]1C2",
   "barrier": 80.6,
   "error": 2.0
  },
  {
   "product": "C=C=C(C=C=O)CC",
   "barrier": 81.7,
   "error": 0.3
  }
 ]
}
{
 "reactant": "CCC(Br)(Br)N(C)N",
 "reactions_kcal_mol": [
  {
   "product": "Br.C/C=C(\\Br)N(C)N",
   "barrier": 26.6,
   "error": 0.6,
   "type": "loss of hydrogen bromide"
  }
 ]
}
{
 "reactant": "CC1(C)C[C@H](N)[C@H]2C[C@]21C",
 "reactions_kcal_mol": [
  {
   "product": "C=C1[C@@H](N)CC(C)(C)[C@@H]1C",
   "barrier": 59.3,
   "error": 2.1
  },
  {
   "product": "CC1=C(C)C(C)(C)CC1N",
   "barrier": 59.8,
   "error": 0.7
  },
  {
   "product": "CC1(C)C=C[C@H]2C[C@]21C.N",
   "barrier": 66.0,
   "error": 0.7,
   "type": "loss of ammonia"
  },
  {
   "product": "C=C(C)C[C@H](N)[C@H]1C[C@@H]1C",
   "barrier": 100.7,
   "error": 0.7
  }
 ]
}
{
 "reactant": "C/N=C/[C@H](N)[C@H](N)NC",
 "reactions_kcal_mol": [
  {
   "product": "C/N=C/C(N)C=N.CN",
   "barrier": 54.4,
   "error": 0.6,
   "type": "loss of methylamine"
  },
  {
   "product": "C/N=C/C(N)/C=N/C.N",
   "barrier": 56.5,
   "error": 0.6,
   "type": "loss of ammonia"
  },
  {
   "product": "CN[C@@H]1N[C@@H]1[C@H](N)NC",
   "barrier": 63.0,
   "error": 0.6
  },
  {
   "product": "C/N=C/C([NH3+])[C-](N)NC",
   "barrier": 74.0,
   "error": 0.6,
   "type": "[1,3] hydrogen shift"
  }
 ]
}